Loss of isocyanic acid, calculated (gas phase, electronic energies; closed-shell steps only; ±0.6 kcal/mol)

barrier in kcal/mol
NC(=O)CC(=O)C(=O)O → CC(=O)C(=O)O.N=C=O: 82.3
NC(=O)NC1=NS1 → N=C=O.NC1=NS1: 61.7
NC(=O)NC1=NS1 → N=C1NS1.N=C=O: 40.9
O=C1N[SiH](O)CO1 → N=C=O.O[SiH]1CO1: 58.6
C=C/C(=C\C)N=C=O → C=CC#CC.N=C=O: 86.9
O=C=NC1(O)CO1 → N=C=O.O=C1CO1: 48.0
C=C(N)CN(C)N=C=O → C=NCC(=C)N.N=C=O: 67.0
NC(=O)CC(=O)C(=O)O → C=C(O)C(=O)O.N=C=O: 45.7
C=C(CC)C(C)CN=C=O → C=C(C)C(=C)CC.N=C=O: 73.6